Computed reactions, easiest found (gas phase, no zero-point energy; from a machine-learned potential)

Reactions of CC[C@]1(C)C[C@@]1(C)C=N

| product | barrier (kcal/mol) | reaction energy (kcal/mol) | kind |
|---|---|---|---|
| C=C(CC)C/C(C)=C\N | 33.0 ± 0.7 | -4.4 ± 0.6 |  |
| CCC(C)(C)C(C)=C=N | 61.0 ± 2.1 | +0.1 ± 0.6 |  |